Calculated relative energies of isomers, kcal/mol (gas phase, electronic energies; best shapes found; ±0.7 kcal/mol)

C=C=C(C)/C(F)=N/CC  0.0
C=C=C=C(F)N(C)CC  27.2
C[C@@H]1CC#C[C@@H](F)N1C  38.7

C/C(=C(/F)Cl)c1ccoc1  0.0
C#C[C@@H]1CO[C@](F)(Cl)C1=C  29.9
C#CC(C=O)/C(C)=C(\F)Cl  37.5
C/C(C1=C=COC1)=C(/F)Cl  63.3

[NH2+]=C1C=CC(CC(=O)O)C=C1  0.0
[NH2+]=C1C=CC(CC(=O)O)=CC1  2.8
Nc1ccc(CC(O)=[OH+])cc1  6.8
N=C1C=CC(CC(O)=[OH+])=CC1  42.2

CP(C)C1(C)CP1  0.0
C/C(=C/P)P(C)C  6.5
CC1=P(C)(C)PC1  28.6

CC1OC(F)(F)OC1(C)C  0.0
CC(F)C(C)(C)OC(=O)F  0.7
CC(F)(F)C(C)(C)OC=O  3.3

CCC(Cl)=C=C=S  0.0
CCC#CC(=S)Cl  2.5
CCC1=C(Cl)C1=S  9.4
CC=C=C=C(S)Cl  15.5
C/C=C/C1=C(Cl)S1  19.5